Lowest calculated barriers found (gas phase, no zero-point energy; relative to separate molecules; products apart, ions in contact; machine-learned potential)

{
 "reactant": "C=CO.COC(C)=N",
 "reactions_kj_mol": [
  {
   "product": "COC(C)(N)CC=O",
   "barrier": 94,
   "reaction_energy": -67,
   "error": 2,
   "type": "addition"
  },
  {
   "product": "C=COC(C)(N)OC",
   "barrier": 124,
   "reaction_energy": -23,
   "error": 2,
   "type": "addition"
  },
  {
   "product": "C=C(NC(C)O)OC",
   "barrier": 187,
   "reaction_energy": -41,
   "error": 2,
   "type": "addition"
  },
  {
   "product": "C=C(NCCO)OC",
   "barrier": 223,
   "reaction_energy": -12,
   "error": 2,
   "type": "addition"
  },
  {
   "product": "C=COC(C)=N.CO",
   "barrier": 226,
   "reaction_energy": 21,
   "error": 2
  }
 ]
}
{
 "reactant": "C=CO.N=CCCF",
 "reactions_kj_mol": [
  {
   "product": "NC(CC=O)CCF",
   "barrier": 75,
   "reaction_energy": -114,
   "error": 2,
   "type": "addition"
  },
  {
   "product": "O=CCNCCCF",
   "barrier": 178,
   "reaction_energy": -79,
   "error": 2,
   "type": "addition"
  },
  {
   "product": "CC(O)/N=C\\CCF",
   "barrier": 235,
   "reaction_energy": -81,
   "error": 2,
   "type": "addition"
  },
  {
   "product": "NC(F)CCCC=O",
   "barrier": 287,
   "reaction_energy": -152,
   "error": 2
  },
  {
   "product": "O[C@H]1CN[C@@H]1CCF",
   "barrier": 309,
   "reaction_energy": -39,
   "error": 2,
   "type": "[2+2] cycloaddition"
  },
  {
   "product": "C=CNC(O)CCF",
   "barrier": 351,
   "reaction_energy": -85,
   "error": 9
  },
  {
   "product": "C[C@H](O)[C@@H](F)CC=N",
   "barrier": 368,
   "reaction_energy": -113,
   "error": 3,
   "type": "addition"
  }
 ]
}
{
 "reactant": "C=CO.CC(=N)S(C)=O",
 "reactions_kj_mol": [
  {
   "product": "CC(=N)S(C)=O.CC=O",
   "barrier": 139,
   "reaction_energy": -39,
   "error": 3,
   "type": "hydrogen shift, carried by another molecule"
  },
  {
   "product": "CC(NCC=O)S(C)=O",
   "barrier": 164,
   "reaction_energy": -67,
   "error": 3,
   "type": "addition"
  },
  {
   "product": "CC(=N)[S+](C)/C=C\\[O-].O",
   "barrier": 241,
   "reaction_energy": 24,
   "error": 3
  },
  {
   "product": "[CH2-][S+](OC(C)O)C(C)=N",
   "barrier": 251,
   "reaction_energy": 47,
   "error": 3,
   "type": "addition"
  },
  {
   "product": "C[C-]1NCC(O)O[S+]1C",
   "barrier": 252,
   "reaction_energy": 54,
   "error": 3,
   "type": "[4+2] cycloaddition"
  },
  {
   "product": "C[C-]1NC(O)CO[S+]1C",
   "barrier": 286,
   "reaction_energy": 62,
   "error": 9,
   "type": "[4+2] cycloaddition"
  },
  {
   "product": "C=C[O-].CC=N.C[S+]=O",
   "barrier": 289,
   "reaction_energy": 158,
   "error": 9
  },
  {
   "product": "[CH2-][S+](OCCO)C(C)=N",
   "barrier": 312,
   "reaction_energy": 71,
   "error": 3,
   "type": "addition"
  }
 ]
}